Calculated reaction energies (electronic energies, gas phase; relative to separate molecules; ±2 kJ/mol)

Start: Br.C#CCC1CS1

| product | reaction energy (kJ/mol) | kind |
|---|---|---|
| C=C(Br)CC1CS1 | -137 | addition |
| C#CCC(S)CBr | -80 |  |
| Br/C=C/CC1CS1 | -129 | addition |